Reactions found by calculation (gas phase, electronic energies; reactants and products apart; closed-shell steps only; ±3 kJ/mol)

reactant: C#C[CH2:4][CH2:3][N:2](C)C(CC=C)=[O:1]
product: C#C[CH:4]=[CH2:3].C=CC/C([OH:1])=[N:2]\C
bonds: broken N2–C3, C4–H5; formed O1–H5
barrier: 230 kJ/mol
reaction energy: +127 kJ/mol

reactant: C=CC[C:1](N(C)C[CH2:3]C#[CH:4])=[O:2]
product: C=CC[C:1]1([OH:2])N(C)C[CH:3]=C=[CH:4]1
bonds: broken C3–H5; formed C1–C4, O2–H5
barrier: 250 kJ/mol
reaction energy: +152 kJ/mol

reactant: C#CCCN(C)C([CH2:1]C=C)=[O:2]
product: C#CCCN(C)/C(=[CH:1]/C=C)[OH:2]
bonds: broken C1–H3; formed O2–H3
barrier: 254 kJ/mol
reaction energy: +75 kJ/mol

reactant: C#C[CH2:3][CH2:2][N:1](C)C(=O)CC=C
product: C#C[CH:3]=[CH2:2].C=CCC(=O)[NH:1]C
bonds: broken N1–C2, C3–H4; formed N1–H4
barrier: 318 kJ/mol
reaction energy: +67 kJ/mol

reactant: O=S(=O)(Cl)C[B:1](O)[OH:2].[BrH:3]
product: O=S(=O)(Cl)C[B-:1](O)([OH2+:2])[Br:3]
bonds: broken Br3–H4; formed B1–Br3, O2–H4
barrier: 115 kJ/mol
reaction energy: +17 kJ/mol

reactant: O=[S:2](Cl)([CH2:1]B(O)O)=[O:3].[BrH:4]
product: O=[S:2](Cl)[OH:3].OB(O)[CH2:1][Br:4]
bonds: broken C1–S2, Br4–H5; formed C1–Br4, O3–H5
barrier: 266 kJ/mol
reaction energy: +23 kJ/mol

reactant: CN(Cc1cccs1)C([CH2:1]Br)=[O:2]
product: CN(Cc1cccs1)/C(=[CH:1]\Br)[OH:2]
bonds: broken C1–H3; formed O2–H3
barrier: 255 kJ/mol
reaction energy: +113 kJ/mol

reactant: C[N:2](C(CBr)=[O:1])[CH2:3]c1scc[cH:4]1
product: C/[N:2]=C(\CBr)[O:1][CH:4]1C=CSC1=[CH2:3]
bonds: broken N2–C3; formed O1–C4
barrier: 266 kJ/mol
reaction energy: +155 kJ/mol

reactant: O=C(CBr)[N:1]([CH3:2])[CH2:3]c1scc[cH:4]1
product: C1=C[CH2:4]C(=[CH2:3])S1.O=C(CBr)[N:1]=[CH2:2]
bonds: broken N1–C3, C2–H5; formed C4–H5
barrier: 297 kJ/mol
reaction energy: +196 kJ/mol

reactant: CN(Cc1scc[cH:3]1)[C:1](CBr)=[O:2]
product: CN1Cc2scc[c:3]2[C:1]1(CBr)[OH:2]
bonds: broken C3–H4; formed C1–C3, O2–H4
barrier: 334 kJ/mol
reaction energy: +44 kJ/mol